Loss of ethane, calculated barrier (gas phase, electronic energies; closed-shell steps only; machine-learned potential, ±0.6 kcal/mol)

barrier in kcal/mol
- CC[B-]1(CF)C[SH+]1 → CC.FCB1CS1: 37
- CC[C@@H](S)NC[C@H](C)O → CC.CC(O)CNC=S: 77
- CCO[SiH2]N(C)C#N → CC.CN(C#N)[SiH]=O: 82
- CC[C@@H](S)CC(=O)[C@H](C)O → CC.CC(O)C(=O)CC=S: 83
- C=C(O)C(O)(P)CC → C=C(O)C(=O)P.CC: 84
- CC[C@@](O)(F)[C@@H](C)ON → CC.CC(ON)C(=O)F: 91
- C=CC(O)(CC)CBr → C=CC(=O)CBr.CC: 92
- BOC/C=C(\CC)C(O)CC → BOC/C=C(/C=O)CC.CC: 92
- CC#CNC(F)(CC)CCN → CC.CC#C/N=C(/F)CCN: 101
- C=C(C)C(N)CC → C=C(C)C=N.CC: 104
- CCC1(CN)CCOCC1 → CC.NC=C1CCOCC1: 111